Easiest calculated reactions found for CN(C)/C=C/C1CCC1, by partner (gas phase, electronic energies; relative to separate molecules; closed-shell steps only; ±0.7 kcal/mol)

| partner | products | barrier (kcal/mol) | reaction energy (kcal/mol) |
|---|---|---|---|
| hydrogen bromide | CN(C)C(Br)CC1CCC1 | -1 | -24 |
| hydrogen chloride | CN(C)C(Cl)CC1CCC1 | 4 | -20 |
| formonitrile oxide | CN(C)[C@H]1ON=C[C@@H]1C1CCC1 | 11 | -47 |
| acetic acid | CC(=O)OC(CC1CCC1)N(C)C | 12 | -15 |
| hydrazine | CN(C)C(CC1CCC1)NN | 54 | -17 |
| phosphine | CN(C)CC(P)C1CCC1 | 54 | -20 |